Isomers by computed energy, kJ/mol (electronic energies, gas phase; best shapes found)

| isomer | energy |
|---|---|
| CC[C@@H](F)[C@H](C)OC=O | 0 |
| C[C@@H]1[C@@H](F)[C@H](C)O[C@H]1O | 20 ± 3 |
| C[C@H](O)[C@H](F)[C@@H](C)C=O | 51 ± 3 |
| C=C[C@H](F)[C@@H](C)C(O)O | 78 ± 3 |

| isomer | energy |
|---|---|
| C[SiH2]CC(=S)BO | 0 |
| C[SiH]1CC(=[OH+])[BH2-]S1 | 32 ± 2 |
| C[Si@@H]1BS[C@@H](O)C1 | 52 ± 2 |
| C[SiH2]CC(O)B=S | 58 ± 2 |
| C[SiH2]CBC(O)=S | 112 ± 2 |
| C[SiH2]CC(=[OH+])B[S-] | 113 ± 2 |
| C[SiH2]CC1(O)BS1 | 131 ± 2 |

| isomer | energy |
|---|---|
| C/C=C/C(C)(CC)C(O)=C=S | 0 |
| C[C@@H]1CC[C@](C)(C#CSO)C1 | 7 ± 3 |
| C/C=C/C(C)(C=C=S=O)CC | 65 ± 3 |
| C/C=C/C(C)(C#CSO)CC | 72 ± 3 |
| CC[C@@]1(C)C#CSO[C@H](C)C1 | 93 ± 3 |

| isomer | energy |
|---|---|
| C=C1C=C(C#[S+])[N-]O1 | 0 |
| C=C1C=C(N=O)C1=S | 16 ± 9 |
| C=C=CC(=C=S)N=O | 32 ± 9 |
| C#C/C=C(\C=S)N=O | 44 ± 9 |
| C=C=C=C(C#[S+])[N-]O | 147 ± 9 |

| isomer | energy |
|---|---|
| CCPC(O)(Cl)Br | 0 |
| CC[PH](Br)=C(O)Cl | 53 ± 2 |
| CC[PH](Cl)=C(O)Br | 57 ± 2 |

| isomer | energy |
|---|---|
| CC[C@@H]1C(Br)=NC[C@H](Cl)N1N | 0 |
| CCC1=C(Br)[N-]CC(Cl)[NH+]1N | 175 ± 3 |
| CCC1C(Br)=N[CH-]C(Cl)[NH+]1N | 227 ± 3 |

| isomer | energy |
|---|---|
| CCCC1CCCC1=C=S | 0 |
| C=CC(=C=S)C(C)CCC | 58 ± 3 |
| C/C=C1/C(=S)C1(C)CCC | 136 ± 3 |

| isomer | energy |
|---|---|
| CCC[C@@]1(N)SCO[C@H]1C | 0 |
| CC[C@@H]1SCO[C@@H](C)[C@@H]1N | 9 ± 3 |
| CCCC(=N)C(C)OCS | 62 ± 3 |
| CCC/C(N)=C(\C)OCS | 67 ± 3 |
| C=CC(N)(CCC)SCO | 68 ± 3 |
| C[CH-][OH+]CSC(=N)CCC | 394 ± 3 |

| isomer | energy |
|---|---|
| C[C@@H]1[C@H](C)[C@H]1[C@H](S)C[SiH2]Br | 0 |
| C[C@@H]1C[C@H](S)C[SiH2][C@@]1(C)Br | 9 ± 3 |
| CC(C)C(C)(Br)[SiH2]CC=S | 81 ± 3 |

| isomer | energy |
|---|---|
| C[C@H]1CC[C@@H](N)CC1 | 0 |
| CCC(C)CCC=N | 72 ± 2 |
| C[C@@H]1C[CH-][C@H]([NH3+])CC1 | 318 ± 2 |